[1,5] shift of a group, calculated (gas phase, no zero-point energy; closed-shell steps only; from a machine-learned potential)

(barrier, reaction energy; kcal/mol)
CC(=O)C1C=C[NH+]=C1CCl → CC(=O)C1(CCl)C=CC=[NH+]1: 11 ± 1, 0 ± 1
CC1(C#CN=C=O)CC1 → CC1=C=C=NC(=O)CC1: 72 ± 2, 11 ± 1
C=C(NSC)C(C)=C=CF → C#C/C(C)=C(\CF)NSC: 76 ± 1, 0 ± 1
CN1CC(C#CF)=CC1=N → CN1CC(C=C=N)=C=C1F: 97 ± 1, 23 ± 1
C=C=C1N=C(C)[C@@H]2C[C@H]12 → C=C1C2=NC(C)=CCC12: 41 ± 1, 21 ± 1
C=CC1=C(C(C)S)OCN1 → C/C=C1\OCN\C1=C\CS: 43 ± 1, 1 ± 1
O=C(S)C1=CC(F)C=C1 → O=C(S)C1=CC=CC1F: 48 ± 1, 0 ± 1
C=CC1=C(C(C)S)OCN1 → CC/C=C1/NCO/C1=C\S: 72 ± 1, 1 ± 1